Calculated reaction energies (electronic energies, gas phase; reactants and products apart; closed-shell steps only; ±3 kJ/mol)

Reactant: CO[SiH](C)S.NB1CC=C1Cl
Product: CO[Si@@](C)(S)[C@@]1(Cl)CCB1N
Reaction energy: -142 kJ/mol

Reactant: CO[SiH](C)S.NB1CC=C1Cl
Product: CO[Si@@H](C)S[C@]1(Cl)CCB1N
Reaction energy: -77 kJ/mol

Reactant: CO[SiH](C)S.NB1CC=C1Cl
Product: CO[Si@@H](C)S[C@H]1CB(N)[C@@H]1Cl
Reaction energy: -86 kJ/mol

Reactant: CO[SiH](C)S.NB1CC=C1Cl
Product: CO[Si@@H](C)S[C@@H]1CB(N)[C@H]1Cl
Reaction energy: -84 kJ/mol

Reactant: CO[SiH](C)S.NB1CC=C1Cl
Product: C/C=C(/Cl)B(N)CO[SiH](C)S
Reaction energy: -134 kJ/mol

Reactant: CO[SiH](C)S.NB1CC=C1Cl
Product: CO[Si](C)(S)Cl.NB1C=CC1
Reaction energy: -159 kJ/mol

Reactant: CO[SiH](C)S.NB1CC=C1Cl
Product: CO[Si@@H](S)C[C@@H]1CB(N)[C@H]1Cl
Reaction energy: -88 kJ/mol

Reactant: CN(C=O)C=O.Oc1ncco1
Product: CN(C=O)C(O)Oc1ncco1
Reaction energy: -4 kJ/mol

Reactant: CN(C=O)C=O.Oc1ncco1
Product: CN(C=O)[C@@H]1O[C@H]2C=N[C@]1(O)O2
Reaction energy: 49 kJ/mol

Reactant: CN(C=O)C=O.Oc1ncco1
Product: CN(C=O)C(O)c1cnc(O)o1
Reaction energy: -20 kJ/mol

Reactant: CO[Si](F)(C#CBr)CCN
Product: C=C[Si](F)(C#CBr)OC.N
Reaction energy: 65 kJ/mol

Reactant: CO[Si](F)(C#CBr)CCN
Product: NCC[Si]1(F)C=C(Br)CO1
Reaction energy: -144 kJ/mol

Reactant: CO[Si](F)(C#CBr)CCN
Product: C=N.CO[Si](C)(F)C#CBr
Reaction energy: 78 kJ/mol

Reactant: C=C1CC(=C/OC)/C(=C\C)O1
Product: C=C1CC(C=O)=C(C(C)C)O1
Reaction energy: -103 kJ/mol

Reactant: C=C1CC(=C/OC)/C(=C\C)O1
Product: CC=C=C1CC(=O)CC1OC
Reaction energy: -20 kJ/mol

Reactant: CNC1=NC(C)=C=C(C)C1
Product: C=C1C=C(C)CC(NC)=N1
Reaction energy: -190 kJ/mol

Reactant: CNC1=NC(C)=C=C(C)C1
Product: CNc1cc(C)cc(C)n1
Reaction energy: -282 kJ/mol

Reactant: CNC1=NC(C)=C=C(C)C1
Product: C=C1C=C(C)N=C(NC)C1
Reaction energy: -183 kJ/mol

Reactant: CNC1=NC(C)=C=C(C)C1
Product: C/N=C1/CC(C)=CC(C)=N1
Reaction energy: -177 kJ/mol

Reactant: C/C=C1/ONCC1=O
Product: C=CC1=C(O)CNO1
Reaction energy: 57 kJ/mol

Reactant: C/C=C1/ONCC1=O
Product: C[C@H]1[C@@H]2NO[C@H]1C2=O
Reaction energy: 94 kJ/mol

Reactant: C/C=C1/ONCC1=O
Product: CCC12ON1CC2=O
Reaction energy: 73 kJ/mol